Loss of water: 15 computed examples (electronic energies, gas phase; products apart; closed-shell steps only; machine-learned potential)

(barrier, reaction energy; kcal/mol)
C[C@@H](O)O[C@](C)(O)[C@H](C)S → C=C(O[C@@H](C)O)[C@H](C)S.O: 66.9 ± 0.7, 21.6 ± 0.7
C=C(Br)CC(N)O → C=C(Br)CC=N.O: 55.4 ± 0.5, 13.4 ± 0.5
CC(=O)CC(N)(O)C(N)=O → CC(=O)CC(=N)C(N)=O.O: 57.5 ± 0.7, 14.4 ± 0.7
CCOC(CC)/C(O)=C/Br → CCOC(=C=CBr)CC.O: 93.4 ± 0.7, 27.6 ± 0.7
C=C1NNCCC1(O)O → C=C1NNCCC1=O.O: 43.9 ± 0.6, 7.2 ± 0.6
C/C(=N/O)C(C)N(C)O → C=NC(C)/C(C)=N\O.O: 58.8 ± 0.7, -22.4 ± 0.6
N[C@H]1CSCC[C@@H]1O → NC1=CCCSC1.O: 78.7 ± 0.6, 10.7 ± 0.6
CC(C)CCN(O)C(C)C → CC(C)=NCCC(C)C.O: 59.3 ± 0.7, -25.8 ± 0.7
C[C@H]1SN[C@H](O)CC1=O → CC1SN=CCC1=O.O: 58.4 ± 0.6, 8.4 ± 0.7
CC=C=N[C@H](F)C[C@H]1C[C@@H]1O → CC=C=NC(F)CC1C=C1.O: 84.4 ± 0.8, 37.5 ± 0.8
OC1(O)CO1 → O.O=C1CO1: 47.2 ± 0.2, 9.2 ± 0.2
C[C@H](CN)[C@@](N)(O)Cl → CC(CN)C(=N)Cl.O: 55.8 ± 0.6, 14.4 ± 0.6
C[C@](O)(Cl)[C@@H]1C=CCC1 → C/C(Cl)=C1/C=CCC1.O: 77.0 ± 0.6, 11.4 ± 0.6
CN(O)CCC=S → C=NCCC=S.O: 59.9 ± 0.5, -19.9 ± 0.5
N[C@H]1CSCC[C@@H]1O → N=CC1CCSC1.O: 87.5 ± 0.6, 12.7 ± 0.6